Loss of ammonia: 10 computed examples (gas phase, no zero-point energy; products apart, ions in contact; closed-shell steps only; machine-learned potential, ±0.6 kcal/mol)

(barrier, reaction energy; kcal/mol)
C=CCC(C)(N)CN=C>>C=CCC(=C)CN=C.N  75  19
C[C@](N)(O)[C@H](O)NC(N)N>>C[C@](N)(O)[C@H](O)NC=N.N  51  0
NC([O-])/C=C/c1ccc(Cl)cc1>>N.O=C/C=[C-]/c1ccc(Cl)cc1  38  8
C=C(F)C(N)CC>>C=C(F)/C=C/C.N  76  11
N[C@H]1NC[C@@H]1C=S>>N.S=CC1C=NC1  64  19
CC(N)C(F)(Cl)Cl>>C=CC(F)(Cl)Cl.N  76  22
NSCC(=O)CO>>N.O=C(C=S)CO  48  14
CC[C@](N)(O)[C@H](C)OC>>C/C=C(\O)C(C)OC.N  85  18
CCC/C(=N\C)N(N)CC>>C/C=N\C(CCC)=N\C.N  73  -6
C[C@H]1C[C@H](N)[C@@H](C)C1=O>>C[C@H]1C=C[C@@H](C)C1=O.N  75  15